[1,2] shift of a group, calculated (electronic energies, gas phase; closed-shell steps only; machine-learned potential)

(reaction energy; kcal/mol)
CC(O)BC(=O)F → CC(O)[BH-](F)C#[O+]: -31.7 ± 0.5
ON[C@H]1OON[C@@H](S)O1 → [O-][NH+]1OC(NO)OC1S: -12.3 ± 0.6
C=NC(BC)C(C)C → C=[N+]=C[BH-](C)C(C)C: 25.0 ± 0.6
CC(C)SC(S)S → CC(C)S[CH-][SH+]S: 38.2 ± 0.5
C=C(Cl)C(C)(C)N=S → C=C(Cl)/C(C)=[N+](/C)[S-]: -6.3 ± 2.1
C=c1c(=C=O)nc(C)n1N → C=C1C([O-])=C=[N+]=C(C)N1N: 49.4 ± 2.1
C=CP(CO)C(C)(N)CC → C=CP(=C)(O)C(C)(N)CC: -6.4 ± 0.7